Lowest calculated barriers found (gas phase, no zero-point energy; relative to separate molecules; from a machine-learned potential, ±0.8 kcal/mol)

reactant: CC#CC1CO1.c1cc[nH]c1
product: CC(=C=C1CO1)C1CC=CN1
barrier: 44.9 kcal/mol
reaction energy: 9.6 kcal/mol

reactant: CC#CC1CO1.c1cc[nH]c1
product: C/C(=C\[C@@H]1CO1)[C@@H]1C=CN=C1
barrier: 51.0 kcal/mol
reaction energy: -19.4 kcal/mol

reactant: CC#CC1CO1.c1cc[nH]c1
product: C/C(=C\[C@@H]1CO1)[C@H]1C=CN=C1
barrier: 51.2 kcal/mol
reaction energy: -17.7 kcal/mol

reactant: CC#CC1CO1.c1cc[nH]c1
product: CC1=C=COC[C@@H]2C=CN[C@H]12
barrier: 58.2 kcal/mol
reaction energy: -10.9 kcal/mol

reactant: CC#CC1CO1.c1cc[nH]c1
product: CC1=C2[C@@H]1CO[C@@H]1NC=C[C@H]21
barrier: 75.9 kcal/mol
reaction energy: -4.3 kcal/mol